Lowest calculated barriers found (electronic energies, gas phase; reactants and products apart; closed-shell steps only)

From O=C(F)CC#CCl

| product | barrier (kJ/mol) | reaction energy (kJ/mol) | kind |
|---|---|---|---|
| F.O=C=CC#CCl | 256 ± 2 | +116 ± 2 | loss of hydrogen fluoride |
| O/C(F)=C/C#CCl | 305 ± 2 | +77 ± 2 | [1,3] hydrogen shift |
| Fc1ccc(Cl)o1 | 313 ± 2 | -66 ± 2 |  |
| O/C(F)=C\C#CCl | 322 ± 2 | +65 ± 2 | [1,3] hydrogen shift |
| FC1C=C=C(Cl)O1 | 350 ± 2 | +204 ± 2 |  |
| FCC#CCl.[C-]#[O+] | 400 ± 2 | +89 ± 2 | loss of carbon monoxide |

From CC1=C(N)C(C(=O)Cl)CC1

| product | barrier (kJ/mol) | reaction energy (kJ/mol) | kind |
|---|---|---|---|
| CC1=C(N)C(=C=O)CC1.Cl | 166 ± 3 | +124 ± 3 | loss of hydrogen chloride |
| C[C@@]12CC[C@@H](C1=N)[C@]2(O)Cl | 244 ± 3 | +122 ± 3 |  |
| CC1=CC[C@@H]([C@H](O)Cl)C1=N | 342 ± 9 | +24 ± 3 |  |
| C[C@@]12C[C@@H]1[C@@H](C(=O)Cl)C2=N.[H][H] | 516 ± 3 | +259 ± 3 | loss of hydrogen |

From CCC1=C(OC)C(=O)CC1

| product | barrier (kJ/mol) | reaction energy (kJ/mol) | kind |
|---|---|---|---|
| CCC1=C(OC)C(O)=CC1 | 316 ± 2 | +63 ± 2 | [1,3] hydrogen shift |
| CC/C(=C\OC)CC=C=O | 335 ± 2 | +127 ± 2 |  |
| C/C=C(/CC)C(=C=O)OC | 414 ± 2 | +156 ± 2 |  |
| C=O.CCC1=CC(=O)CC1 | 448 ± 2 | +46 ± 2 | loss of formaldehyde |

From CC1=C([SiH3])P1.OC/C=N/O

| product | barrier (kJ/mol) | reaction energy (kJ/mol) | kind |
|---|---|---|---|
| C[C@@]1([C@@H](CO)N=O)P[C@H]1[SiH3] | 131 ± 3 | -73 ± 3 | addition |